[3+2] cycloaddition, calculated reaction energy and barrier (electronic energies, gas phase; relative to the pair in contact; machine-learned potential)

reaction energy, barrier in kcal/mol
- C=CCC(=C)C.[N-]=[N+]=[N-] → C=CCC1(C)C[N-]N=N1: 1.6 ± 0.7, 31.3 ± 0.6
- C#CC/C=C/C=C.[N-]=[N+]=[N-] → C#CC[C@@H]1[N-]N=N[C@H]1C=C: 1.1 ± 0.7, 25.4 ± 0.7
- C=CC=C.[N-]=[N+]=[N-] → C=CC1C[N-]N=N1: 3.8 ± 0.5, 25.6 ± 0.5
- C/C=C\C(=O)OC.[N-]=[N+]=[N-] → COC(=O)[C@@H]1[N-]N=N[C@@H]1C: -0.4 ± 0.7, 16.1 ± 0.7
- C=CC.[N-]=[N+]=[N-] → CC1C[N-]N=N1: 0.0 ± 0.4, 28.1 ± 0.4
- C=C/C=C/CC.[N-]=[N+]=[N-] → CC/C=C/C1C[N-]N=N1: 6.3 ± 0.7, 28.4 ± 0.7
- C=C/C=C/c1ccc(C#N)cc1.[N-]=[N+]=[N-] → C=C/C=C/[C@@]12C=CC(C#N)=C[C@@H]1[N-]N=N2: 32.1 ± 1.1, 38.3 ± 1.1
- C=CCC(=C)C.[N-]=[N+]=[N-] → C=C(C)CC1C[N-]N=N1: 2.2 ± 0.7, 31.1 ± 0.6
- C=C/C=C\CC.[N-]=[N+]=[N-] → CC/C=C\C1CN=N[N-]1: 6.6 ± 0.6, 27.0 ± 0.6
- C=C(C)c1ccc(N)cc1.[N-]=[N+]=[N-] → C=C(C)C1=C[C@@H]2[N-]N=N[C@]2(N)C=C1: 35.4 ± 0.9, 48.7 ± 1.0